Calculated reactions (electronic energies, gas phase; relative to separate molecules; closed-shell steps only)

reaction, barrier (kJ/mol)
OC1=C=CC(=S)OS1 >> C#CC(O)=S.O=C=S  45 ± 3
OC1=C=CC(=S)OS1 >> O=c1ccc(=S)os1  86 ± 2
OC1=C=CC(=S)OS1 >> O=C1SOC2(S)C=C12  197 ± 2
C#C/C(N)=C(\SC)N(C)C >> CC=C=C(N)C(=S)N(C)C  257 ± 3
O=C(O)CC(F)F.[CH2-][S+](C)C >> C[S+](C)C.[O-]/C(O)=C\C(F)F  47 ± 3
C=C1NCOC1C=S >> C=C1NC[O+]=C1C[S-]  159 ± 2
C=C1NCOC1C=S >> C=C=NCO/C=C\S  211 ± 2
C=C1NCOC1C=S >> C#CNCO/C=C/S  231 ± 2
C=C1NCOC1C=S >> C=C1NCO/C1=C/S  239 ± 2
C=C1NCOC1C=S >> C=C(/C=C/S)NC=O  245 ± 2
C=C1NCOC1C=S >> S=C[C@@]12C[C@@H]1NCO2  251 ± 2
C=C1NCOC1C=S >> C=NC(=C)C(O)C=S  286 ± 2
CS(=O)(=O)CN.[CH2-][S+](C)C >> C[S+](C)C=S(C)([O-])(O)CN  241 ± 4
CC[C@@H]1CC[C@@H](C)O1 >> C=CCCC(O)CC  284 ± 1
CC[C@@H]1CC[C@@H](C)O1 >> C/C=C/CCC(C)O  286 ± 1
CC[C@@H]1CC[C@@H](C)O1 >> CC/C=C/CC(C)O  347 ± 1
CC[C@@H]1CC[C@@H](C)O1 >> C/C=C/CC(O)CC  349 ± 1
CC[C@@H]1CC[C@@H](C)O1 >> CC/C=C\CC(C)O  363 ± 1
CC[C@@H]1CC[C@@H](C)O1 >> C[C@@H]1CC[C@@H](C)OC1  438 ± 2
CC#C/C(N=O)=C(/N)CC >> CC#C/C(=N/O)C(=N)CC  10 ± 3
CC#C/C(N=O)=C(/N)CC >> CC=C=C(N=O)/C(N)=C/C  226 ± 3
CC#C/C(N=O)=C(/N)CC >> CC=C=C(N=O)C1(N)CC1  286 ± 9
CC#C/C(N=O)=C(/N)CC >> C=C=C=C(N=O)C(N)CC  356 ± 3
NC1=C(F)CC1F >> C=C(F)/C(N)=C/F  138 ± 2
NC1=C(F)CC1F >> F.NC1=C(F)C=C1  314 ± 2
NC1=C(F)CC1F >> N/C([C]F)=C/CF  374 ± 2
NC1=C(F)CC1F >> N=C=C(F)CCF  422 ± 2